Substitution at carbon, calculated barrier and reaction energy (gas phase, no zero-point energy; relative to the pair in contact; products in contact; closed-shell steps only)

barrier, reaction energy in kcal/mol
C=[N+]([O-])[O-].COCCCl | CC[N+](=O)[O-].[O-]CCCl | 40 ± 1 | -1 ± 1
C=[N+]([O-])[O-].COCCCl | C=[N+]([O-])OCCOC.[Cl-] | 23 ± 1 | -3 ± 1
C=[N+]([O-])[O-].COCCCl | C[O-].O=[N+]([O-])CCCCl | 49 ± 1 | 6 ± 1
C=[N+]([O-])[O-].COCCCl | COCCC[N+](=O)[O-].[Cl-] | 20 ± 1 | -34 ± 1
C=[N+]([O-])[O-].CC(=O)O/C=C\C#N | CC(=O)[O-].N#C/C=C\C[N+](=O)[O-] | 11 ± 1 | -22 ± 1
C=[N+]([O-])[O-].N#CCC1CC1 | N#CC[N+](=O)[O-].[CH2-]C1CC1 | 65 ± 2 | 57 ± 2